Easiest reactions found, calculated (gas phase, electronic energies; relative to the pair in contact; products in contact; machine-learned potential, ±2 kJ/mol)

{
 "reactant": "CC#CCCl.C[S-]",
 "reactions_kj_mol": [
  {
   "product": "CC#CCSC.[Cl-]",
   "barrier": 22,
   "reaction_energy": -128,
   "type": "substitution at carbon"
  },
  {
   "product": "CS/C(C)=[C-]\\CCl",
   "barrier": 45,
   "reaction_energy": 20,
   "type": "addition"
  },
  {
   "product": "C=C=C=C.CS.[Cl-]",
   "barrier": 77,
   "reaction_energy": -13,
   "type": "loss of chloride"
  }
 ]
}


{
 "reactant": "CC(C)(C)CCl.[Br-]",
 "reactions_kj_mol": [
  {
   "product": "CC(C)(C)CBr.[Cl-]",
   "barrier": 99,
   "reaction_energy": 40,
   "type": "substitution at carbon"
  }
 ]
}